Calculated barriers (gas phase, electronic energies; machine-learned potential)

CC(=O)C(O)CCO
- C[C@]1(O)OCC[C@H]1O: activation energy 37.2 ± 0.3 kcal/mol
- C[C@]1(O)OCC[C@@H]1O: activation energy 39.9 ± 0.3 kcal/mol
- C[C@]1(O)O[C@H]1CCO: activation energy 55.8 ± 0.3 kcal/mol
- CC(=O)/C=C/CO.O: activation energy 70.8 ± 0.3 kcal/mol
- C=CC(O)C(C)=O.O: activation energy 71.0 ± 0.3 kcal/mol
- C=C(O)C(O)CCO: activation energy 73.6 ± 0.3 kcal/mol
- C.O=CCCO.[C-]#[O+]: activation energy 74.4 ± 0.4 kcal/mol
- CC(=O)OCCCO: activation energy 83.2 ± 0.3 kcal/mol
- C=O.CC(=O)C(C)O: activation energy 94.9 ± 0.4 kcal/mol
- CC(=O)C=O.CCO: activation energy 97.5 ± 0.4 kcal/mol

---

CC(C)P[C@]1(F)CC=N[C@@H]1N
- CC(C)P[C@]1(F)C=C[N-][C@@H]1[NH3+]: activation energy 51.0 ± 0.8 kcal/mol
- CC(C)/P=C1/CC=NC1N.F: activation energy 55.7 ± 0.8 kcal/mol
- CC(C)PC1=C(N)N=CC1.F: activation energy 61.8 ± 0.8 kcal/mol
- CC(C)PC(F)(C=N)CC=N: activation energy 61.9 ± 0.8 kcal/mol
- C/C=N\C(N)/C(F)=P/C(C)C: activation energy 92.8 ± 0.8 kcal/mol